Lowest calculated barriers found (gas phase, no zero-point energy; relative to separate molecules; ±0.7 kcal/mol)

# BC.CS(=O)(=O)CC=C=O

| product | reaction energy (kcal/mol) | barrier (kcal/mol) |
|---|---|---|
| CBO/C=C/CS(C)(=O)=O | -58.4 | 7.0 |
| CBO[C]CCS(C)(=O)=O | -4.3 | 37.9 |
| C=S1(=O)CCC(O[BH2-]C)=[O+]1 | 9.0 | 51.8 |
| C[BH2-]OC1=[O+][SH](C)(=O)C=C1 | 24.3 | 68.6 |
| C[BH2-]OC1=[O+]S(C)(=O)=CC1 | 16.5 | 68.8 |

* * *

# C=P(C)(C)C.O=C=CCCO

| product | reaction energy (kcal/mol) | barrier (kcal/mol) |
|---|---|---|
| CP1(C)(C)C/C(=C/CCO)O1 | -38.4 | -3.8 |

* * *

# C=P(C)(C)C.CSCC=C=O

| product | reaction energy (kcal/mol) | barrier (kcal/mol) |
|---|---|---|
| CSC/C=C1\CP(C)(C)(C)O1 | -37.5 | -3.5 |